Lowest calculated barriers found (gas phase, no zero-point energy; products apart; closed-shell steps only; from a machine-learned potential)

**C/C=C1/CPC(C)CC1=C=S**

| product | barrier (kcal/mol) | reaction energy (kcal/mol) | kind |
|---|---|---|---|
| C=CC1=C(C=S)CC(C)PC1 | 26.7 ± 0.8 | -4.6 ± 0.8 | [1,5] hydrogen shift |
| C[C@@H]1C(=S)C2=C1CP[C@@H](C)C2 | 29.4 ± 0.8 | -5.5 ± 0.8 | ring closure (ring of 4) |
| CC[C@@]12CP1[C@@H](C)CC2=C=S | 59.0 ± 2.2 | -4.0 ± 0.8 |  |

**C/C=C(\N)C#CBr**

| product | barrier (kcal/mol) | reaction energy (kcal/mol) | kind |
|---|---|---|---|
| C=CC(N)=C=CBr | 65.0 ± 0.5 | -5.6 ± 0.5 | [1,5] hydrogen shift |
| C=CC(=N)C#CBr.[H][H] | 65.7 ± 0.5 | 33.4 ± 0.5 | loss of hydrogen |
| C#CBr.CC=C=N | 92.0 ± 0.5 | 34.4 ± 0.5 |  |